Computed reactions, easiest found (gas phase, no zero-point energy; products apart; closed-shell steps only)

From C[SiH2][C@]1(/C=C(/C)F)CO[C@H]1C
* C=C(/C=C(/C)F)[SiH2]C.CC=O, Ea = 56.0 ± 0.8 kcal/mol, ΔE = 1.0 ± 0.8 kcal/mol  (retro-[2+2] cycloaddition)
* C/C=C(\C=C(\C)F)[SiH2]C.C=O, Ea = 59.9 ± 0.8 kcal/mol, ΔE = 9.1 ± 0.8 kcal/mol  (retro-[2+2] cycloaddition)

* * *

From C[C@H]1[C@H]2COCN12
* CCC1=NCOC1, Ea = 53.8 ± 2.1 kcal/mol, ΔE = -21.7 ± 0.5 kcal/mol
* CCC1COC=N1, Ea = 67.0 ± 2.1 kcal/mol, ΔE = -26.4 ± 0.5 kcal/mol